Calculated start, saddle point and product (electronic energies, gas phase; machine-learned potential, ±2 kJ/mol)

NC[C@H]1CC[C@H]1O → NCC1C=CC1.O (loss of water)

18
reactant, positions in Å
C 0.555 -1.391 1.046
C 1.326 -0.981 -0.232
C 0.090 -0.164 -0.676
C -0.747 -1.009 0.318
C 0.181 1.295 -0.275
N -1.133 1.928 -0.439
O -1.749 -0.379 1.072
H 0.657 -2.414 1.398
H 0.741 -0.705 1.871
H 1.510 -1.828 -0.889
H 2.253 -0.425 -0.103
H -0.198 -0.238 -1.727
H -1.159 -1.883 -0.193
H 0.453 1.369 0.778
H 0.974 1.783 -0.852
H -1.119 2.882 -0.104
H -1.383 1.963 -1.419
H -1.901 0.486 0.663

18
transition state, 311 kJ/mol above the reactant
C 0.533 -1.538 0.919
C 1.463 -0.944 -0.151
C 0.213 -0.214 -0.723
C -0.654 -1.112 0.178
C 0.219 1.269 -0.397
N -1.149 1.813 -0.345
O -1.432 -0.279 1.326
H 0.659 -2.531 1.334
H -0.428 -0.459 1.776
H 1.872 -1.659 -0.868
H 2.276 -0.293 0.179
H 0.020 -0.368 -1.786
H -1.459 -1.712 -0.239
H 0.658 1.402 0.592
H 0.860 1.790 -1.113
H -1.133 2.808 -0.166
H -1.618 1.679 -1.232
H -1.547 0.637 0.957

18
product, 56 kJ/mol relative to the reactant
C 0.964 -2.026 0.301
C 1.677 -1.158 -0.713
C 0.360 -0.317 -0.741
C -0.169 -1.310 0.277
C 0.505 1.119 -0.287
N -0.817 1.740 -0.133
O -2.872 0.395 1.439
H 1.271 -2.912 0.838
H -2.766 0.603 2.368
H 1.935 -1.637 -1.657
H 2.547 -0.613 -0.342
H -0.151 -0.353 -1.707
H -1.121 -1.375 0.783
H 0.999 1.134 0.686
H 1.144 1.660 -0.993
H -0.720 2.704 0.160
H -1.285 1.765 -1.032
H -2.149 0.866 0.992

Bond lengths, start to saddle to product (Å; atoms in order): C1–H9 1.09, 1.68, 5.01; C4–O7 1.40, 1.62, 3.40; O7–H9 2.63, 1.11, 0.96


N#C[C@H]1CC[C@H]1F → F.N#CC1C=CC1 (loss of hydrogen fluoride)

13
reactant, positions in Å
C -0.605 -0.947 -0.126
C -0.746 0.223 -1.131
C 0.484 0.908 -0.523
C 0.673 -0.281 0.462
F 0.189 2.092 0.103
C 0.629 0.061 1.873
N 0.578 0.320 3.000
H -0.418 -1.919 -0.571
H -1.417 -1.030 0.588
H -0.636 -0.049 -2.178
H -1.644 0.821 -1.008
H 1.329 1.085 -1.184
H 1.586 -0.838 0.265

13
transition state, 279 kJ/mol above the reactant
C -0.589 -1.038 -0.172
C -0.559 0.057 -1.241
C 0.562 0.692 -0.664
C 0.670 -0.334 0.440
F -0.502 2.072 0.102
C 0.650 0.087 1.831
N 0.639 0.363 2.953
H -0.373 -2.047 -0.513
H -1.463 -1.046 0.474
H -0.877 0.047 -2.272
H -1.009 1.122 -0.616
H 1.292 1.405 -1.013
H 1.565 -0.934 0.262

13
product, 55 kJ/mol relative to the reactant
C -0.456 -1.166 -0.190
C -0.384 -0.049 -1.206
C 0.735 0.489 -0.700
C 0.878 -0.568 0.384
F -1.698 2.619 -0.247
C 0.824 -0.101 1.763
N 0.757 0.286 2.851
H -0.357 -2.177 -0.582
H -1.293 -1.121 0.503
H -1.009 0.204 -2.050
H -1.089 1.927 -0.254
H 1.358 1.333 -0.958
H 1.737 -1.226 0.257

Changing bonds at start, saddle and product (Å; atoms numbered as listed): C2–H11 1.09, 1.31, 2.30; C3–F5 1.37, 1.90, 3.27; F5–H11 2.49, 1.29, 0.92


C/C=C(\C)C(Cl)OOCC=O → CC1=C(Cl)OOC[C@@H](O)[C@H]1C

22
reactant, positions in Å
C 0.212 3.013 -0.810
C 0.462 1.559 -0.566
C 0.460 0.932 0.614
C 0.214 1.562 1.952
C 0.729 -0.542 0.697
Cl 2.353 -0.817 1.463
O 0.695 -1.108 -0.570
O 0.674 -2.551 -0.370
C -0.360 -3.003 -1.200
C -1.747 -2.664 -0.707
O -1.983 -2.069 0.311
H -0.553 3.142 -1.577
H -0.108 3.545 0.080
H 1.118 3.493 -1.183
H 0.673 0.968 -1.449
H -0.047 2.611 1.867
H 1.104 1.479 2.577
H -0.596 1.048 2.471
H 0.024 -1.054 1.346
H -0.251 -4.090 -1.229
H -0.242 -2.628 -2.221
H -2.560 -3.016 -1.369

22
transition state, 202 kJ/mol above the reactant
C -2.091 -0.073 -0.640
C -0.857 0.162 0.190
C -0.053 -0.919 0.585
C -0.238 -2.285 0.024
C 1.234 -0.543 1.070
Cl 2.284 -1.733 1.822
O 1.227 0.674 1.761
O 1.907 1.705 0.980
C 0.942 2.244 0.085
C 0.483 1.154 -0.880
O 1.450 0.392 -1.262
H -2.537 0.877 -0.934
H -1.858 -0.629 -1.549
H -2.848 -0.632 -0.089
H -0.931 0.951 0.928
H -1.293 -2.522 -0.091
H 0.242 -3.034 0.649
H 0.229 -2.324 -0.965
H 1.660 -0.266 -0.118
H 1.505 3.002 -0.462
H 0.126 2.719 0.631
H -0.278 1.410 -1.617

22
product, -47 kJ/mol relative to the reactant
C -1.865 -0.202 -0.910
C -0.757 0.276 0.020
C 0.027 -0.869 0.653
C -0.169 -2.269 0.173
C 0.919 -0.543 1.597
Cl 1.951 -1.664 2.419
O 1.086 0.744 1.997
O 1.924 1.422 0.980
C 1.004 2.135 0.164
C 0.186 1.225 -0.738
O 1.029 0.517 -1.628
H -2.445 0.655 -1.254
H -1.454 -0.701 -1.786
H -2.548 -0.885 -0.409
H -1.208 0.853 0.833
H -1.195 -2.596 0.341
H 0.499 -2.959 0.679
H 0.016 -2.325 -0.900
H 1.724 0.115 -1.097
H 1.645 2.774 -0.445
H 0.362 2.752 0.794
H -0.427 1.876 -1.366

Bond lengths, start to saddle to product (Å; atoms in order): C5–H19 1.09, 1.29, 2.89; C2–C10 4.77, 1.98, 1.54; O11–H19 2.48, 1.34, 0.96